CC(=O)/C=C\C#N with 6 partners: lowest calculated barriers found (gas phase, electronic energies; relative to separate molecules; machine-learned potential, ±0.7 kcal/mol)

| partner | products | barrier (kcal/mol) | reaction energy (kcal/mol) |
|---|---|---|---|
| methylborane | CBC(CC#N)C(C)=O | 2 | -37 |
| ozone | CC(=O)[C@H]1OOO[C@H]1C#N | 7 | -47 |
| 1,3-butadiene | CC(=O)[C@H]1CC=CC[C@H]1C#N | 18 | -44 |
| hydrogen fluoride | C/C(O)=C/C(F)C#N | 28 | 1 |
| silane | C/C(=C/CC#N)O[SiH3] | 32 | -42 |
| aniline | CC(=O)CC(C#N)Nc1ccccc1 | 42 | -18 |